Calculated reactions, lowest barriers found (gas phase, no zero-point energy; relative to separate molecules; from a machine-learned potential, ±0.04 eV)

reaction, reaction energy, barrier (eV)
C1O/C1=C1/CO1.CC1=C(S)C1F>>C[C@]1([C@]2([C@@H]3CO3)CO2)C(=S)[C@H]1F  -2.16  0.87